Computed reactions, easiest found (electronic energies, gas phase; products apart; closed-shell steps only; machine-learned potential, ±0.6 kcal/mol)

Reactions of C#CSC1(C)CCNCC1=O

| product | barrier (kcal/mol) | reaction energy (kcal/mol) |
|---|---|---|
| C#CS[C@]1(C)CCN2C[C@@]21O | 65 | 21 |
| C#CS.CC1=CCNCC1=O | 67 | 20 |
| C[C@]12S[C]C[C@@H]1CNCC2=O | 69 | 13 |
| C#CSC1(C)CCNC=C1O | 71 | 7 |
| C#CSC(=C)CCNCC=O | 83 | 28 |

Reactions of C=C1N=CSC1O

| product | barrier (kcal/mol) | reaction energy (kcal/mol) |
|---|---|---|
| C=C(C=O)/N=C\S | 41 | 13 |
| C=C(C=O)NC=S | 44 | -1 |
| OCc1cscn1 | 58 | -14 |
| OC1C/C1=N/C=S | 60 | 45 |
| C=C(C=S)/N=C\O | 71 | 12 |
| CC1=N[C]SC1O | 118 | 48 |